Calculated reaction energies (gas phase, electronic energies; relative to separate molecules; products apart, ions in contact; ±0.5 kcal/mol)

# CN1C=NCN1.O=N[C@H]1[C@@H]2O[C@H]12
- CN1NCN[C@H]1O/N=C1/[C@@H]2O[C@H]12: ΔE = -14 kcal/mol  (addition)

* * *

# C=C1SCN=C1CF
- C=NC1(CF)SC1=C: ΔE = 30 kcal/mol  ([1,3] shift of a group)
- C=C1SCN/C1=C/F: ΔE = 14 kcal/mol  ([1,3] hydrogen shift)
- Cc1scnc1CF: ΔE = -17 kcal/mol  ([1,5] hydrogen shift)
- FC[C@]12C[C@H]1SC=N2: ΔE = 7 kcal/mol

* * *

# C/C=C(\OCC)C(C)=O
- C=C.CCC(=O)C(C)=O: ΔE = 8 kcal/mol  (loss of ethylene)
- C/C=C(\O)C(C)=O.C=C: ΔE = 10 kcal/mol  (loss of ethylene)
- C=C(O)/C(=C/C)OCC: ΔE = 10 kcal/mol  ([1,3] hydrogen shift)
- C=CC(=O)C(C)=O.CC: ΔE = 7 kcal/mol  (loss of ethane)
- CCC1(C(C)=O)CCO1: ΔE = 2 kcal/mol

* * *

# O=C(S)Cl
- Cl.O=C=S: ΔE = -12 kcal/mol  (loss of hydrogen chloride)
- OC(=S)Cl: ΔE = 8 kcal/mol  ([1,3] hydrogen shift)
- O=CSCl: ΔE = 12 kcal/mol
- SCl.[C-]#[O+]: ΔE = 17 kcal/mol  (loss of carbon monoxide)

* * *

# C[Si]1(S)CC1
- CC[Si](C)=S: ΔE = -19 kcal/mol
- C.S=[Si]1CC1: ΔE = 28 kcal/mol  (loss of methane)
- C=C[SiH](C)S: ΔE = -9 kcal/mol
- C=[Si]1CC1.S: ΔE = 76 kcal/mol  (loss of hydrogen sulfide)

* * *

# CC1=C[C@H]2C[Si@H]2[C@]1(C)S
- C[C@H]1C=CC[Si@@H]2S[C@]12C: ΔE = -31 kcal/mol

* * *

# CN[Si](C)(C)S
- C[NH2+][Si](C)(C)[S-]: ΔE = 8 kcal/mol  ([1,3] hydrogen shift)
- C.CN[Si](C)=S: ΔE = 14 kcal/mol  (loss of methane)
- C=[Si](C)NC.S: ΔE = 69 kcal/mol  (loss of hydrogen sulfide)
- C.C/N=[Si](/C)S: ΔE = 48 kcal/mol  (loss of methane)
- CN[SiH](C)CS: ΔE = 32 kcal/mol
- C=N[Si](C)(C)S.[H][H]: ΔE = 35 kcal/mol  (loss of hydrogen)

* * *

# C=CC(=C)[O-]
- [O-]C1=CCC1: ΔE = 7 kcal/mol  (ring closure (ring of 4))
- [CH-]=CC(C)=O: ΔE = 24 kcal/mol  ([1,4] hydrogen shift)
- C=[C-]C(=C)O: ΔE = 38 kcal/mol  ([1,3] hydrogen shift)
- C=C1[CH-]CO1: ΔE = 47 kcal/mol  (ring closure (ring of 4))
- C=C=C(C)[O-]: ΔE = 17 kcal/mol  ([1,3] hydrogen shift)
- [CH-]=C(O)C=C: ΔE = 38 kcal/mol  ([1,3] hydrogen shift)
- C#C[O-].C=C: ΔE = 26 kcal/mol  (loss of ethylene)